Loss of acetylene, calculated reaction energy (gas phase, electronic energies; products apart; closed-shell steps only; from a machine-learned potential, ±0.02 eV)

reaction energy in eV
- C#C/C(N)=C(\C)C(C)S → C#C.CC(=C=N)C(C)S: 1.49
- C=CC/C=C(\C)C=C → C#C.C=CC(C)C=C: 1.94
- C=CNC(=C)N=C → C#C.C=NC(C)=N: 1.34
- C=CCC#CCN → C#C.C=C=CCN: 1.67
- C=CC(C)(C#N)N=C=S → C#C.C/C(C#N)=N\C=S: 2.37